Calculated reactions and barriers (gas phase, no zero-point energy; relative to separate molecules; products apart, ions in contact; closed-shell steps only)

CO[C@H]1CC(=[CH2:1])[C@:2]12C[O:3]2 → COC1CC2=[C:2]1C[O:3][CH2:1]2 ([1,3] shift of a group): broken C2–O3; formed C1–O3; ΔE -4.0 ± 0.4 kcal/mol, barrier 63.1 ± 2.0 kcal/mol

* * *

CC(C)/[C:1](C[SH:3])=[CH:2]/Br → CC(C)[C:1]1([CH2:2]Br)C[S:3]1 (rearrangement): broken S3–H4; formed C1–S3, C2–H4; ΔE -5.7 ± 0.6 kcal/mol, barrier 55.5 ± 0.6 kcal/mol

CC(C)/C(=[CH:1]/Br)[CH2:2][SH:3] → CC(C)C([CH:1](Br)[SH:3])=[CH2:2] ([1,3] shift of a group): broken C2–S3; formed C1–S3; ΔE 2.1 ± 0.6 kcal/mol, barrier 61.6 ± 2.1 kcal/mol

CC([CH3:1])/[C:2](CS)=[CH:3]/Br → C[C@H]1[CH2:1][C@@:2]1(CS)[CH2:3]Br (rearrangement): broken C1–H4; formed C1–C2, C3–H4; ΔE 5.0 ± 0.6 kcal/mol, barrier 78.5 ± 2.1 kcal/mol

C[CH:1](C)/[C:2](CS)=[CH:3]/[Br:4] → C[CH:1](C)/[CH:3]=[C:2](\CS)[Br:4] (rearrangement): broken C1–C2, C3–Br4; formed C1–C3, C2–Br4; ΔE 0.6 ± 0.6 kcal/mol, barrier 85.0 ± 0.6 kcal/mol

CC(C)/[C:1](=C/Br)[CH2:2][SH:3] → CC(C)/[CH:1]=C/Br.[CH2:2]=[S:3] (fragmentation): broken C1–C2, S3–H4; formed C1–H4; ΔE 29.3 ± 0.6 kcal/mol, barrier 86.0 ± 0.6 kcal/mol

* * *

C/[CH:4]=[C:3]1\C[C:2]12CCC2=[CH2:1] → C[C:4]#[C:3]C[C:2]1=C([CH3:1])CC1 (rearrangement): broken C2–C3, C4–H5; formed C1–H5; ΔE -8.4 ± 0.4 kcal/mol, barrier 42.4 ± 0.5 kcal/mol

* * *

CC(C)[C@@:1]([C@@H](C)N)([CH3:2])[Cl:3] → CC(C)[C:1](C(C)N)=[CH2:2].[ClH:3] (loss of hydrogen chloride): broken C1–Cl3, C2–H4; formed Cl3–H4; ΔE 20.8 ± 0.6 kcal/mol, barrier 45.9 ± 0.6 kcal/mol

CC(C)[C@@](C)(Cl)[C@@H:1]([CH3:2])[NH2:3] → CC(C)C(C)(Cl)[CH:1]=[CH2:2].[NH3:3] (loss of ammonia): broken C1–N3, C2–H4; formed N3–H4; ΔE 17.1 ± 0.6 kcal/mol, barrier 70.7 ± 0.6 kcal/mol

CC(C)[C@@:1](C)(Cl)[C@@H:2](C)[NH2:3] → CC(C)[CH:1](C)Cl.C[CH:2]=[NH:3] (fragmentation): broken C1–C2, N3–H4; formed C1–H4; ΔE 18.2 ± 0.6 kcal/mol, barrier 100.8 ± 0.6 kcal/mol

* * *

CCC([SiH3])/[C:1](C)=C/[SH:2] → CC[C@@H]([SiH3])[C@@H:1](C)C=[S:2] (rearrangement): broken S2–H3; formed C1–H3; ΔE 3.0 ± 0.6 kcal/mol, barrier 50.0 ± 0.6 kcal/mol

C/C([CH:3]([SiH3])[CH2:2][CH3:1])=[CH:4]\S → C/C(=[CH:3]\[SiH3])[CH2:4]S.[CH2:1]=[CH2:2] (loss of ethylene): broken C1–H5, C2–C3; formed C4–H5; ΔE 26.4 ± 0.6 kcal/mol, barrier 58.6 ± 0.6 kcal/mol

C/C([CH:3]([SiH3])[CH2:2][CH3:1])=[CH:4]\S → C/C(=[CH:3]/[SiH3])[CH2:4]S.[CH2:1]=[CH2:2] (loss of ethylene): broken C1–H5, C2–C3; formed C4–H5; ΔE 25.3 ± 0.6 kcal/mol, barrier 58.9 ± 0.6 kcal/mol

CCC([SiH3:1])/[C:2](C)=C/S → CC[C@@H]([SiH2-:1])[C@H:2](C)C=[SH+] ([1,3] hydrogen shift): broken Si1–H3; formed C2–H3; ΔE 55.2 ± 2.1 kcal/mol, barrier 66.2 ± 2.1 kcal/mol

CC[CH:1](/C(C)=C/[SH:3])[SiH3:2] → CC/[CH:1]=C(\C)C=[S:3].[SiH4:2] (fragmentation): broken C1–Si2, S3–H4; formed Si2–H4; ΔE 22.4 ± 0.6 kcal/mol, barrier 69.3 ± 0.6 kcal/mol

* * *

CC(C)(O)C(=[CH2:1])[CH2:2][O:3][CH3:4] → CC(C)(O)C([CH3:1])=[CH2:2].[O:3]=[CH2:4] (loss of formaldehyde): broken C2–O3, C4–H5; formed C1–H5; ΔE 10.1 ± 0.4 kcal/mol, barrier 48.3 ± 0.4 kcal/mol

C=C(COC)[C:1](C)([CH3:2])[OH:3] → C=C(COC)[C:1](C)=[CH2:2].[OH2:3] (loss of water): broken C1–O3, C2–H4; formed O3–H4; ΔE 13.1 ± 0.4 kcal/mol, barrier 72.8 ± 0.4 kcal/mol

* * *

CC[N:3]1C=C1C.CO[CH:1](SS)[Br:2] → CC[NH+:3]1C=C1C.CO[C:1]SS.[Br-:2] (loss of bromide): broken C1–Br2, C1–H4; formed H4–N3; ΔE 14.1 ± 0.9 kcal/mol, barrier 20.7 ± 0.9 kcal/mol

* * *

C[C:1]1(C)C[C:2]1([NH2:3])[CH2:4][Cl:5] → C[C:1]1(C)C[C:2](=[NH:3])[CH2:4]1.[ClH:5] (loss of hydrogen chloride): broken C1–C2, N3–H6, C4–Cl5; formed C1–C4, Cl5–H6; ΔE 9.0 ± 0.6 kcal/mol, barrier 41.5 ± 0.6 kcal/mol

CC1(C)CC1([NH2:1])[CH2:2]Cl → CC1(C)CC1([NH3+:1])[CH-:2]Cl ([1,3] hydrogen shift): broken C2–H3; formed N1–H3; ΔE 67.1 ± 0.6 kcal/mol, barrier 71.2 ± 0.6 kcal/mol

C[C:2]1([CH3:1])C(N)(CCl)[CH2:3]1 → C[C:2](C(N)(CCl)[CH3:3])=[CH2:1] (rearrangement): broken C1–H4, C2–C3; formed C3–H4; ΔE -5.6 ± 0.6 kcal/mol, barrier 78.6 ± 0.6 kcal/mol